Loss of propene, calculated (electronic energies, gas phase; products apart; closed-shell steps only)

reaction energy, barrier in eV
C=CC[C@H](C)[C@@](N)(O)CC>>C=CC.C=CC(N)(O)CC  1.03 ± 0.03  2.69 ± 0.03
C=CCC1(N)CN1>>C=CC.N=C1CN1  1.26 ± 0.02  2.75 ± 0.02
CCCCC(=O)CCN>>C=C(O)CCN.C=CC  1.51 ± 0.03  2.82 ± 0.03
C=C(C)N1C=CC=CC1>>C=CC.c1ccncc1  -0.31 ± 0.03  3.32 ± 0.09